Calculated barriers (gas phase, electronic energies; from a machine-learned potential)

reactant: C1O[C@:2]([CH3:1])([F:3])N2C[C@H]12
product: C1O[C:2](=[CH2:1])N2CC12.[FH:3]
bonds: broken C1-H4, C2-F3; formed F3-H4
barrier: 44.1 ± 0.6 kcal/mol

reactant: C[C@@]1(F)OC[C@@H:1]2[CH2:2][N:3]12
product: CC1(F)OC[C:1]([CH3:2])=[N:3]1
bonds: broken C1-H4, C2-N3; formed C2-H4
barrier: 54.9 ± 2.1 kcal/mol

reactant: C[C@:1]1([F:2])OC[C@H]2[CH2:3][N:4]21
product: C[C:1]1=[N:4]C([CH2:3][F:2])CO1
bonds: broken C1-F2, C3-N4; formed F2-C3
barrier: 60.8 ± 0.6 kcal/mol

reactant: C[C@@]1(F)OC[C@@H]2[CH2:1][N:2]21
product: CC1(F)OCC2[CH-:1][NH+:2]21
bonds: broken C1-H3; formed N2-H3
barrier: 75.0 ± 0.6 kcal/mol

reactant: F[C@@:2]1([CH3:1])OC[C@H]2C[N:3]21
product: F[C:2](OCC1C[NH:3]1)=[CH2:1]
bonds: broken C1-H4, C2-N3; formed N3-H4
barrier: 77.9 ± 0.6 kcal/mol

reactant: C[C@@:1]1(SCN)[C@H:2]2[NH:3][C@@:4]12O
product: C/[C:1](SCN)=[CH:2]/[C:4](O)=[NH:3]
bonds: broken C1-C4, C2-N3
barrier: 23.6 ± 0.6 kcal/mol

reactant: C[C@@:1]1(SCN)[C@H:2]2N[C@@:3]12O
product: C/[C:1](SCN)=[C:3](/O)N[CH:2]
bonds: broken C1-C2, C2-C3
barrier: 26.8 ± 0.7 kcal/mol

reactant: C[C@@:1]1(SCN)[C@H:2]2N[C@@:3]12O
product: C/[C:1](SCN)=[CH:2]\N[C:3]O
bonds: broken C1-C3, C2-C3
barrier: 40.9 ± 2.1 kcal/mol

reactant: C[C@@]1(SCN)[C@H]2[NH:1][C@:2]21[OH:3]
product: C[C@@]1(SCN)[C@@H]([NH2:1])[C:2]1=[O:3]
bonds: broken N1-C2, O3-H4; formed N1-H4
barrier: 45.8 ± 0.6 kcal/mol